Loss of hydrogen sulfide: 10 computed examples (electronic energies, gas phase; products apart; closed-shell steps only)

(reaction energy, barrier; kJ/mol)
C[C@@H](S)/C(=C(/N)O)[C@@](C)(N)S | C/C(N)=C(/C(=N)O)C(C)S.S | -3 ± 3 | 110 ± 3
CN(C)C(N)(S)C#N | CN(C)C(=N)C#N.S | 21 ± 2 | 136 ± 2
CO[C@@]1(C#CN)C[C@H]1N(O)S | CO[C@@]1(C#CN)C[C@H]1N=O.S | 39 ± 3 | 194 ± 9
CC([SiH3])(S)C#CN | C=C([SiH3])C#CN.S | 71 ± 2 | 229 ± 2
CC([SiH3])(S)C#CN | CC([SiH3])=C=C=N.S | 79 ± 2 | 235 ± 2
ON1CCC1S | ON1C=CC1.S | 126 ± 2 | 261 ± 2
NC(OC1(C=O)COC1)SS | NC(=S)OC1(C=O)COC1.S | 25 ± 3 | 294 ± 9
C=C=C(S)[C@@H](F)[C@H](C)S | C=C=C(S)/C(F)=C/C.S | 76 ± 3 | 319 ± 3
C=C(C)[C@@H](CS)C[C@H](C)O | C=C(C)C(=C)CC(C)O.S | 68 ± 3 | 319 ± 3
CCCC/C(S)=C\Cl | CCCC=C=CCl.S | 148 ± 2 | 369 ± 2